Loss of methylamine, calculated reaction energy (electronic energies, gas phase; products apart; closed-shell steps only; ±0.6 kcal/mol)

reaction energy in kcal/mol
- CNC(C)(Cl)/C(C)=C\N → C/C(Cl)=C(/C)C=N.CN: +21
- CNC1(N)C=CCCC1 → CN.N=C1C=CCCC1: +11
- COC(N)(CO)N(C)C → CN.CN(C)C(=O)CO: -10
- CN[C@H](C)C[C@@H](C)F → C=CCC(C)F.CN: +20
- COC(N)(CO)N(C)C → C/N=C(\CO)OC.CN: +11